Calculated reactions, lowest barriers found (electronic energies, gas phase; products apart; from a machine-learned potential)

**C[C@H]1C=C[C@@H]1OC(=O)Cl**
→ C/C=C/C=C/OC(=O)Cl: barrier 1.33 ± 0.03 eV; ΔE -0.40 ± 0.03 eV
→ CC1=CC=C1.O=C(O)Cl: barrier 2.84 ± 0.03 eV; ΔE +2.20 ± 0.03 eV
→ CC1=C[C@H]2[C@@H]1O[C@]2(O)Cl: barrier 3.10 ± 0.03 eV; ΔE +0.91 ± 0.03 eV
→ CC(C=O)/C=C\C(=O)Cl: barrier 3.22 ± 0.03 eV; ΔE -0.46 ± 0.03 eV
→ CC(/C=C\C=O)C(=O)Cl: barrier 3.54 ± 0.03 eV; ΔE -0.56 ± 0.03 eV
→ O=C(Cl)O[C@H]1C[C@@H]2C[C@@H]21: barrier 3.64 ± 0.03 eV; ΔE +0.25 ± 0.03 eV

* * *

**N#C[C@H]1SC[C@@H]1N**
→ C=CN.N#CC=S: barrier 2.10 ± 0.02 eV; ΔE +1.26 ± 0.02 eV
→ N#C[C@H]1S[C@@H]1CN: barrier 2.62 ± 0.02 eV; ΔE +0.09 ± 0.02 eV
→ N.N#CC1=CCS1: barrier 2.67 ± 0.02 eV; ΔE +0.79 ± 0.02 eV
→ N=C=CC(N)C=S: barrier 3.81 ± 0.09 eV; ΔE +1.19 ± 0.02 eV
→ CSC(C#N)C=N: barrier 4.11 ± 0.02 eV; ΔE +0.06 ± 0.02 eV